Calculated reaction energies (gas phase, no zero-point energy; relative to separate molecules; products apart, ions in contact; closed-shell steps only; from a machine-learned potential)

From O=C(C#[S+])SCN[O-]
- O=NCSC(O)=C=S: ΔE -7.2 ± 2.1 kcal/mol

---

From N=CC(F)CCN
- N[C@H]1NCC[C@H]1F: ΔE -10.0 ± 0.5 kcal/mol
- F.N=C/C=C/CN: ΔE 10.2 ± 0.5 kcal/mol
- F.N=C/C=C\CN: ΔE 12.7 ± 0.5 kcal/mol
- C=CC(F)C=N.N: ΔE 17.1 ± 0.5 kcal/mol
- N[C@H]1NCC[C@@H]1F: ΔE -8.1 ± 0.5 kcal/mol
- C=N.CC(F)C=N: ΔE 21.9 ± 0.5 kcal/mol
- N/C=C(/F)CCN: ΔE 1.7 ± 0.5 kcal/mol
- C#N.C=CCN.F: ΔE 24.1 ± 0.5 kcal/mol
- C#N.C=CF.CN: ΔE 36.4 ± 0.5 kcal/mol

---

From CN[C@H](C)S[C@]1(F)CNN1
- C/C=[NH+]\C.FC1([S-])CNN1: ΔE 18.2 ± 0.7 kcal/mol
- CNC(C)[S-].FC1=[NH+]NC1: ΔE 73.8 ± 2.1 kcal/mol

---

From C/C(=C\[C@H](C)O)[C@H](C)O
- C=C(/C=C/C)C(C)O.O: ΔE 10.2 ± 0.4 kcal/mol
- C=C(/C=C\C)C(C)O.O: ΔE 13.5 ± 0.4 kcal/mol
- C=C/C=C(\C)C(C)O.O: ΔE 11.0 ± 0.4 kcal/mol
- C=C/C(C)=C/C(C)O.O: ΔE 10.4 ± 0.4 kcal/mol
- C/C=C/C(C)=C(\C)O.O: ΔE 4.6 ± 0.4 kcal/mol
- C/C=C(C)\C=C(\C)O.O: ΔE 2.6 ± 0.4 kcal/mol
- C.C/C(=C\C=O)C(C)O: ΔE 8.1 ± 0.4 kcal/mol

---

From C1=CP2CC2S1.CC(O)(P)CO
- C[C@](O)(P)CO[C@H]1CS[C@H]2CP12: ΔE -9.2 ± 0.8 kcal/mol
- C[C@](O)(P)[C@H](O)[C@H]1CP2C[C@@H]2S1: ΔE -21.0 ± 0.8 kcal/mol

---

From CC1=C(O)N(C)C1F
- C/N=C(O)\C(C)=C\F: ΔE -18.0 ± 0.6 kcal/mol
- CNC(F)C(C)=C=O: ΔE -15.9 ± 0.6 kcal/mol
- C[C@H]1C(=O)N(C)[C@H]1F: ΔE -34.5 ± 0.6 kcal/mol